Easiest computed reactions found for OCBr, by partner (gas phase, electronic energies; relative to separate molecules; products apart, ions in contact; closed-shell steps only; machine-learned potential)

| partner | products | barrier (kJ/mol) | reaction energy (kJ/mol) |
|---|---|---|---|
| hydrazine | C=O.N[NH3+].[Br-] | -2 ± 2 | -34 ± 2 |
| N,N-dimethylvinylamine | C=O.CC(Br)N(C)C | 50 ± 2 | -35 ± 2 |
| nitric acid | Br.C=O.O=[N+]([O-])O | 76 ± 2 | 68 ± 2 |
| hydrogen sulfide | Br.C=O.S | 108 ± 1 | 68 ± 1 |
| 2-methoxybutadiene | C=CC(C)(Br)OC.C=O | 116 ± 3 | -2 ± 3 |
| phosphaethene | CPOCBr | 119 ± 1 | -148 ± 1 |
| cyclopentadiene | BrC1C=CCC1.C=O | 140 ± 2 | -7 ± 2 |
| phenol | Br.C=O.O=C1C=CCC=C1 | 152 ± 3 | 140 ± 3 |
| water | Br.OCO | 161 ± 1 | 10 ± 1 |
| isoprene | C=CC(C)(C)OCBr | 167 ± 2 | -55 ± 2 |
| silane | [H][H].[SiH3]OCBr | 180 ± 1 | -65 ± 1 |
| 1,3-butadiene | C=CC(C)OCBr | 187 ± 2 | -60 ± 2 |
| methylborane | Br.[BH2-]1CC[OH+]1 | 250 ± 1 | -3 ± 2 |